[1,2] hydrogen shift, calculated (gas phase, electronic energies; closed-shell steps only; from a machine-learned potential)

reaction energy, barrier in kcal/mol
C=Nc1cnc(C#N)o1 | [CH]Nc1cnc(C#N)o1 | +43 ± 1 | 89 ± 1
FNC1=CSNO1 | FNC1[C]SNO1 | +31 ± 1 | 62 ± 1
CC1=C(S)ON1 | CC1[N-]OC1=[SH+] | +29 ± 1 | 48 ± 1
C1=[NH+][CH-]CS1 | C1=NCCS1 | -41 ± 1 | 35 ± 1
O=C(F)C1=CNC=C=N1 | [O-]/C(F)=C1\CN=CC#[N+]1 | +11 ± 1 | 68 ± 2
CCC(CC)C(=O)P(O)S | CCC(CC)C(=O)[PH](O)=S | -3 ± 1 | 48 ± 1